Lowest calculated barriers found (gas phase, electronic energies; reactants and products apart; closed-shell steps only; machine-learned potential)

C[C@H](N)[C@H](C)SN=O

| product | reaction energy (eV) | barrier (eV) |
|---|---|---|
| CC(=S)C(C)N.N=O | 1.20 ± 0.02 | 1.80 ± 0.03 |
| CC(=N)C(C)SNO | 0.02 ± 0.02 | 1.85 ± 0.02 |
| C[C@@H]1NN(O)S[C@H]1C | 0.44 ± 0.03 | 2.25 ± 0.02 |
| C=CC(C)N.ON=S | 1.32 ± 0.02 | 2.39 ± 0.02 |


CC(=O)/N=C/S.CC1C(=O)N1O

| product | reaction energy (eV) | barrier (eV) |
|---|---|---|
| C[C@H]1C(=O)N1O[C@](C)(O)/N=C/S | -0.29 ± 0.04 | 1.58 ± 0.04 |
| C/C(O)=N/[C@H](S)C[C@@H]1C(=O)N1O | -0.67 ± 0.04 | 1.94 ± 0.04 |


C=C/C=N/CP.NN1PC1F

| product | reaction energy (eV) | barrier (eV) |
|---|---|---|
| NN1C(F)P1CC/C=N/CP | -1.18 ± 0.03 | 1.14 ± 0.04 |


CCC(C)COF

| product | reaction energy (eV) | barrier (eV) |
|---|---|---|
| CCC(C)C=O.F | -3.18 ± 0.02 | 1.73 ± 0.02 |
| CCC(C)OCF | -3.21 ± 0.02 | 2.05 ± 0.02 |


C[C@H]1CP(F)CC[C@@H]1O

| product | reaction energy (eV) | barrier (eV) |
|---|---|---|
| C=C(C)C(O)CCPF | 1.18 ± 0.03 | 2.62 ± 0.03 |
| C[C@H]1CP=CC[C@@H]1O.F | 1.74 ± 0.03 | 2.94 ± 0.03 |
| CC[C@@H]1OP(F)C[C@@H]1C | -0.66 ± 0.03 | 3.07 ± 0.03 |
| CC(C)C1CCP(F)O1 | -0.72 ± 0.03 | 3.08 ± 0.03 |
| CC1=CCCP(F)C1.O | 0.52 ± 0.03 | 3.34 ± 0.03 |
| CCP(F)CC(C)C=O | 0.59 ± 0.03 | 3.96 ± 0.03 |
| CCCP(F)CCC=O | 0.57 ± 0.03 | 4.01 ± 0.03 |
| C[C@@H]1CCP(F)C[C@H]1O | 0.00 ± 0.03 | 4.42 ± 0.03 |


C=C(N)[C@@]1(Br)[C@H]2OO[C@H]2[C@H]1O

| product | reaction energy (eV) | barrier (eV) |
|---|---|---|
| C=C(N)[C@@](Br)(C=O)[C@H](O)C=O | -3.67 ± 0.03 | 1.06 ± 0.10 |


C1[SiH2]S1.CO/C=C\CS

| product | reaction energy (eV) | barrier (eV) |
|---|---|---|
| CO[SiH2]SC/C=C\CS | -2.42 ± 0.03 | 1.84 ± 0.03 |
| CCS[SiH2]O/C=C\CS | -2.76 ± 0.03 | 2.45 ± 0.03 |


CC(C)P(O)CCl

| product | reaction energy (eV) | barrier (eV) |
|---|---|---|
| CC(C)P(Cl)CO | 0.20 ± 0.02 | 2.42 ± 0.02 |
| CC(C)/P=C/Cl.O | 1.62 ± 0.02 | 2.86 ± 0.02 |
| CC(C)=PCCl.O | 1.49 ± 0.02 | 3.13 ± 0.02 |
| CCC.O=PCCl | 1.08 ± 0.02 | 3.18 ± 0.02 |
| CC(C)P=O.CCl | 1.00 ± 0.02 | 3.25 ± 0.02 |